Calculated reaction energies (electronic energies, gas phase; products apart; closed-shell steps only; ±0.5 kcal/mol)

{
  "reactant": "CCC(=N)COC",
  "reactions_kcal_mol": [
    {
      "product": "C=C(N)CC.C=O",
      "reaction_energy": 12.5,
      "type": "loss of formaldehyde"
    },
    {
      "product": "CC/C(N)=C\\OC",
      "reaction_energy": 5.2,
      "type": "[1,3] hydrogen shift"
    },
    {
      "product": "C/C=C(/N)COC",
      "reaction_energy": 4.4,
      "type": "[1,3] hydrogen shift"
    },
    {
      "product": "CCC#N.COC",
      "reaction_energy": 7.8
    },
    {
      "product": "CC.COCC#N",
      "reaction_energy": 10.0,
      "type": "loss of ethane"
    }
  ]
}


{
  "reactant": "CC(C)CNPN",
  "reactions_kcal_mol": [
    {
      "product": "CC(C)CN.N=P",
      "reaction_energy": 41.1
    },
    {
      "product": "CC(C)CN=P.N",
      "reaction_energy": 33.4,
      "type": "loss of ammonia"
    },
    {
      "product": "C=C(C)C.NPN",
      "reaction_energy": 15.9
    },
    {
      "product": "C=C(C)C.N=PN.[H][H]",
      "reaction_energy": 39.4
    }
  ]
}


{
  "reactant": "CBC(=N)C(C)O",
  "reactions_kcal_mol": [
    {
      "product": "CB1OC(C)C1=N.[H][H]",
      "reaction_energy": -3.0,
      "type": "loss of hydrogen"
    },
    {
      "product": "CBO.CC=C=N",
      "reaction_energy": -11.1
    },
    {
      "product": "CBOC(C)C=N",
      "reaction_energy": -31.8
    },
    {
      "product": "C=CC(=N)BC.O",
      "reaction_energy": 17.2,
      "type": "loss of water"
    },
    {
      "product": "CBC=N.CC=O",
      "reaction_energy": 22.0,
      "type": "loss of acetaldehyde"
    },
    {
      "product": "C.CBC(=N)C=O",
      "reaction_energy": 15.8,
      "type": "loss of methane"
    }
  ]
}


{
  "reactant": "CC(=C=N)C(C)CNO",
  "reactions_kcal_mol": [
    {
      "product": "CC(=C=N)C(C)C=N.O",
      "reaction_energy": -26.3,
      "type": "loss of water"
    },
    {
      "product": "CC(=C=N)C(C)NCO",
      "reaction_energy": -30.7
    },
    {
      "product": "C.C/C(C#N)=C/CNO",
      "reaction_energy": -8.1,
      "type": "loss of methane"
    }
  ]
}